Computed reactions, easiest found (gas phase, no zero-point energy; products apart; closed-shell steps only)

CC(C(=O)O)C1CC1
1. C/C=C/C(C)C(=O)O; Ea = 298 ± 8 kJ/mol, ΔE -30 ± 1 kJ/mol
2. CCC1CC1.O=C=O; Ea = 321 ± 1 kJ/mol, ΔE -17 ± 1 kJ/mol  (loss of carbon dioxide)
3. CC(=C(O)O)C1CC1; Ea = 324 ± 1 kJ/mol, ΔE +98 ± 1 kJ/mol  ([1,3] hydrogen shift)
4. CC(=C=O)C1CC1.O; Ea = 338 ± 1 kJ/mol, ΔE +157 ± 1 kJ/mol  (loss of water)
5. C1=CC1.CC=C(O)O; Ea = 362 ± 1 kJ/mol, ΔE +323 ± 1 kJ/mol